Loss of ethylene, calculated (electronic energies, gas phase; products apart; closed-shell steps only; machine-learned potential)

(barrier, reaction energy; kcal/mol)
CCNC(=C=C=N)C(C)CS → C=C.CC(CS)C(=N)C=C=N: 54.5 ± 0.8, +11.8 ± 0.8
CCC1CCC=C1C(=O)O → C=C.O=C(O)C1=CCCC1: 60.5 ± 0.5, +27.1 ± 0.4
CCC/C(=C/CO)CC → C=C.C=C(CC)CCO: 60.9 ± 0.4, +25.2 ± 0.4
C=CC(CC)C(=C)CCl → C=C.C=C(/C=C\C)CCl: 61.4 ± 0.6, +24.8 ± 0.6
CCCC1=NC(=C=O)C(C)C1 → C=C.C=C1CC(C)C(=C=O)N1: 62.5 ± 0.8, +39.2 ± 0.8
CC=C=C/C(C)=N\OCC → C=C.CC=C=CC(C)N=O: 66.5 ± 0.7, +40.8 ± 0.7
CCONC(Cl)NC → C=C.CNC(Cl)NO: 68.5 ± 0.6, +19.9 ± 0.6
CCO[C@]1(Cl)C[C@H]1C → C=C.C[C@@H]1C[C@]1(O)Cl: 68.7 ± 0.6, +19.4 ± 0.6
CCO[Si@H](C)[C@H](C)S → C=C.C[C@H](S)[Si@@H](C)O: 69.4 ± 0.6, +15.2 ± 0.6
CCNC(CCO)C(C)=O → C=C.CC(=O)C(N)CCO: 75.2 ± 0.7, +18.0 ± 0.7
CCN(CCl)C(Cl)SC → C=C.CSC(Cl)NCCl: 80.0 ± 0.6, +23.5 ± 0.6
C=C[C@H](N)O[C@H](C)CC → C=C.CCC(C)OC=N: 91.5 ± 0.7, +11.2 ± 0.6